Lowest calculated barriers found (gas phase, no zero-point energy; relative to separate molecules; products apart, ions in contact; from a machine-learned potential, ±0.6 kcal/mol)

reactant: CC(P)/C=C(\O)C=O
product: C[C@@H](P)[C@@H]1C(=O)[C@@H]1O
barrier: 39.9 kcal/mol
reaction energy: +36.7 kcal/mol

reactant: CC(P)/C=C(\O)C=O
product: C[C@@H]1P[C@H]1/C(O)=C\O
barrier: 47.8 kcal/mol
reaction energy: +15.3 kcal/mol

reactant: CC(P)/C=C(\O)C=O
product: C/C=C/C(=O)C=O.P
barrier: 53.0 kcal/mol
reaction energy: +23.4 kcal/mol

reactant: CC(P)/C=C(\O)C=O
product: O/C=C(/O)[C@@H]1C[C@H]1P
barrier: 74.5 kcal/mol
reaction energy: +27.2 kcal/mol

reactant: CC(P)/C=C(\O)C=O
product: C.O=CC(=O)/C=C/P
barrier: 74.8 kcal/mol
reaction energy: +21.3 kcal/mol

reactant: CC(P)/C=C(\O)C=O
product: CC(P)CC(=O)C=O
barrier: 76.6 kcal/mol
reaction energy: +2.9 kcal/mol

reactant: CC(=O)O/C=C(\[O-])F
product: CC(=O)OC#C[O-].F
barrier: 35.6 kcal/mol
reaction energy: +25.0 kcal/mol

reactant: CC(=O)O/C=C(\[O-])F
product: CC(=O)O/C([O-])=C/F
barrier: 50.6 kcal/mol
reaction energy: +5.9 kcal/mol

reactant: CC(=O)O/C=C(\[O-])F
product: CC1(O)O[C-]=C(F)O1
barrier: 80.7 kcal/mol
reaction energy: +57.5 kcal/mol

reactant: C#CNC(F)P.C/C(S)=C/O
product: C=C(N[C@@H](F)P)[C@@](C)(S)C=O
barrier: 26.7 kcal/mol
reaction energy: -46.8 kcal/mol

reactant: C#CNC(F)P.C/C(S)=C/O
product: CC(=S)[C@@H](O)C[C]N[C@@H](F)P
barrier: 32.2 kcal/mol
reaction energy: -8.1 kcal/mol

reactant: C#CNC(F)P.C/C(S)=C/O
product: C=C(NC(F)P)O/C=C(/C)S
barrier: 33.1 kcal/mol
reaction energy: -36.4 kcal/mol